Calculated reaction energies (gas phase, no zero-point energy; relative to separate molecules; products apart, ions in contact; machine-learned potential)

Reactions of CCCC(=O)Cl.c1ccoc1

| product | reaction energy (kJ/mol) |
|---|---|
| CCC[C@]1(Cl)O[C@@H]2C=C[C@H]1O2 | 57 ± 3 |
| CCCC(=O)[C@H]1OC=C[C@H]1Cl | 0 ± 3 |
| CC/C=C(/Cl)OC1CC=CO1 | 65 ± 3 |
| CC[C@H](C(=O)Cl)[C@H]1C=CCO1 | -15 ± 3 |
| O[C@]1(Cl)CCC[C@H]2OC=C[C@H]21 | -46 ± 3 |

Reactions of C=CC=C.C=CCC(=O)Cl

| product | reaction energy (kJ/mol) |
|---|---|
| C=CCC1(Cl)CC=CCO1 | -82 ± 3 |
| C=CC(C)C/C=C/C(=O)Cl | -102 ± 3 |
| C=CCCC/C=C\C(=O)Cl | -91 ± 3 |
| C=C/C=C(/Cl)OC(C)C=C | -3 ± 3 |
| C=CCC(=O)CC(Cl)C=C | -66 ± 3 |

Reactions of C/C=C(\C=N)S/C=C(/N)Cl

| product | reaction energy (kJ/mol) |
|---|---|
| C=C/C(=C\N)S/C=C(/N)Cl | 2 ± 3 |
| C/C=C(\C=N)SC=C=N.Cl | 98 ± 3 |
| CC[C@]1(C=N)S[C@@H]1C(=N)Cl | -39 ± 3 |
| C/C=C(\C=N)SCC(=N)Cl | -24 ± 3 |

Reactions of C1=CCC=C1.NCC(=O)Cl

| product | reaction energy (kJ/mol) |
|---|---|
| NC[C@]1(Cl)O[C@@H]2C=C[C@H]1C2 | -15 ± 3 |
| O=C(Cl)CNC1C=CCC1 | -54 ± 3 |

Reactions of CC(P)B(N)CO

| product | reaction energy (kJ/mol) |
|---|---|
| CC=P.NBCO | 136 ± 2 |
| C=CB(N)CO.P | 110 ± 2 |
| CCP.NB1CO1 | 64 ± 2 |
| CCP.N=BCO | 162 ± 2 |
| CC(P)B(N)C=O.[H][H] | 118 ± 2 |

Reactions of C=COC.O=C(Cl)CC(F)(F)F

| product | reaction energy (kJ/mol) |
|---|---|
| COC(C)O/C(Cl)=C\C(F)(F)F | -4 ± 4 |
| COC(C)O/C(Cl)=C/C(F)(F)F | 0 ± 4 |
| COC(CCl)C(=O)CC(F)(F)F | -58 ± 4 |
| C=COCC(=O)CC(F)(F)F.Cl | -5 ± 4 |

Reactions of C#CC(=C=C)CO

| product | reaction energy (kJ/mol) |
|---|---|
| C#CC#CC.C=O | 58 ± 1 |
| C=C=C=C=C.C=O | 96 ± 1 |
| C#CC(=C)C#C.O | 51 ± 1 |
| C#CC1=C(C)OC1 | -33 ± 1 |
| C=C=C1COC1=C | -28 ± 1 |
| C#CC=C=C.C=O | 84 ± 1 |
| C=CC1=C=COC1 | 39 ± 1 |

Reactions of CC1CC=NP1.[C-]#[N+]CC(=O)F

| product | reaction energy (kJ/mol) |
|---|---|
| CC1CC=N[P-]1.[C-]#[N+]CC(=[OH+])F | 210 ± 9 |